Calculated relative energies of isomers, kJ/mol (gas phase, electronic energies; best shapes found)

Nc1ccc(CC(N)(O)[SiH3])cc1  0
NC1=C[C@H]2[SiH2][C@](N)(O)CC2=CC1  48 ± 4
NC1=CCC2=C[C@H]1[SiH2][C@@](N)(O)C2  192 ± 4

---

COC(=O)CC(N)O  0
CO[C@]1(O)C[C@@H](N)O1  93 ± 2
CO/C(O)=C/C(N)O  93 ± 2
CO/C(O)=C\C(N)O  127 ± 2

---

C\C=C/C=C(C)/C=C\C  0
C=C/C=C(C)\C=C/CC  2 ± 2
C=C(/C=C\C)/C=C\CC  22 ± 2
C=C[C@H]1C(=C)[C@H]1CCC  99 ± 2

---

CC1(F)CC=C2SSNN21  0
CC1(F)CCC(=S)N1N=S  25 ± 9
CC1(F)CC=C(S)N1N=S  59 ± 9
C/C(F)=C/CC(=S)/N=N\S  111 ± 9
C=C(F)CCC(=S)/N=N/S  122 ± 9
C/C(F)=C\CC(=S)/N=N\S  123 ± 9
C=C(F)CC/C(S)=N/N=S  133 ± 9